Easiest reactions found, calculated (electronic energies, gas phase; products apart, ions in contact; closed-shell steps only; from a machine-learned potential)

reaction, reaction energy, barrier (kcal/mol)
OC[N+]#CF>>C=[OH+].N#CF  -5 ± 1  7 ± 1
OC[N+]#CF>>FC1=NC[OH+]1  17 ± 1  26 ± 1
OC[N+]#CF>>[OH+]=C/N=C/F  -31 ± 1  53 ± 1
OC[N+]#CF>>[OH+]=CN[C]F  3 ± 1  68 ± 1
OC[N+]#CF>>C#[O+].N#CF.[H][H]  35 ± 1  90 ± 1
C=CC(NS)C(C)(C)F>>C=CC(NS)C(=C)C.F  17 ± 1  60 ± 1
C=CC(NS)C(C)(C)F>>C=CC(F)C(C)(C)NS  2 ± 1  66 ± 1
C=CC(NS)C(C)(C)F>>C[C@@H]1[C@@H](C(C)(C)F)N1S  8 ± 1  70 ± 2
CC(=O)CC(C)Br>>Br.C/C=C/C(C)=O  19 ± 1  52 ± 1
CC(=O)CC(C)Br>>Br.C=CCC(C)=O  24 ± 1  52 ± 1
CC(=O)CC(C)Br>>C=CC.CC(=O)Br  22 ± 1  53 ± 1
CC(=O)CC(C)Br>>C=C(C)O.C=CBr  39 ± 1  66 ± 1
CC(=O)CC(C)Br>>C/C(O)=C/C(C)Br  9 ± 1  67 ± 1
CC(=O)CC(C)Br>>C/C(O)=C\C(C)Br  10 ± 1  68 ± 1
CC(=O)CC(C)Br>>C=C(O)CC(C)Br  11 ± 1  69 ± 1
CC(=O)CC(C)Br>>CC(=O)CCCBr  1 ± 1  69 ± 1
CC(=O)CC(C)Br>>C=C=O.CC(C)Br  27 ± 1  93 ± 1
CC(=O)CC(C)Br>>C[C@]1(O)C[C@H](Br)C1  18 ± 1  93 ± 1